Loss of hydrogen chloride: 7 computed examples (electronic energies, gas phase; products apart; closed-shell steps only)

(barrier, reaction energy; kcal/mol)
OPC1(Cl)CCSCS1 → Cl.O/P=C1\CCSCS1: 35.1 ± 0.6, 9.0 ± 0.6
CC[C@@H](O)C[C@H](S)Cl → CCC(O)/C=C/S.Cl: 47.4 ± 0.6, 18.2 ± 0.6
C=C(Cl)/C(=C\COC)C(C)=O → C=C=C(/C=C/OC)C(C)=O.Cl: 50.9 ± 0.8, 21.9 ± 0.8
CP1[C@@H](Br)C(=O)CC[C@]1(C)Cl → CC1=CCC(=O)C(Br)P1C.Cl: 53.5 ± 0.8, 17.1 ± 0.8
C=CC(C)(C(C)C)N(Cl)CF → C=CC(C)(/N=C\F)C(C)C.Cl: 57.1 ± 2.1, -17.1 ± 0.8
C=NC(CNC)C(F)(Cl)Cl → C=N/C(CNC)=C(/F)Cl.Cl: 59.9 ± 0.7, 17.9 ± 0.7
CC(O)=C=CC#CC(F)Cl → CC(O)=C=C=C=C=CF.Cl: 60.4 ± 0.7, 24.2 ± 0.7